Isomers, calculated energies in kJ/mol (electronic energies, gas phase; best shapes found)

isomer,energy
O=C1OCOCC1(Cl)CO,0
O=C(Cl)C1(CO)COCO1,33 ± 3
O[C@]1(Cl)OCOC[C@]12CO2,110 ± 3
OC[C@@]12COCO[C@]1(Cl)O2,131 ± 3

---

isomer,energy
CC/C(C)=C/C(C)=O,0
CCC/C=C\C(C)=O,14 ± 1
CCC1C=C(C)OC1,19 ± 1
C/C=C/C(C=O)CC,40 ± 1
CC#CC(CC)CO,121 ± 1
CCC1=C[C-](C)[OH+]C1,345 ± 1

---

isomer,energy
CC1=C[C@@H]2C=CC[C@@H](C2)O1,0
CC(=O)CC1C=CCC=C1,1 ± 2
C=C1C[C@@H]2C=CCC[C@@H]2O1,8 ± 2
C=C1C[C@@H]2C=CC[C@@H](C2)O1,15 ± 2
C[C@@H]1C[C@H]2C=CC=C[C@H]2O1,17 ± 2
CC(=O)CC1=C[C@@H]2C[C@@H]2C1,43 ± 2
C=C(O)CC1C=CCC=C1,49 ± 2
C/C(O)=C\C1C=CCC=C1,50 ± 2
CC(=O)C[C@@H]1[C@@H]2C=CC[C@@H]21,52 ± 2
C=C(C)OC1C=CC=CC1,86 ± 2

---

isomer,energy
CC(O)(C=N)CCO,0
CC(C=N)(CO)CO,6 ± 2
C[C@@]1(CO)CO[C@@H]1N,46 ± 2

---

isomer,energy
CCB=O,0
C=CBO,89 ± 1
CC1BO1,204 ± 1
CBC=O,266 ± 1
CC1=[O+][BH2-]1,275 ± 1

---

isomer,energy
NC1CC=C(O)C1,0
NCC1CCC1=O,34 ± 2
C=C/C(O)=C/CN,41 ± 2
NCCCC=C=O,52 ± 2
C=C/C(O)=C\CN,69 ± 2
NCC1CC=C1O,99 ± 2